Computed reactions, easiest found (electronic energies, gas phase; reactants and products apart; ±0.8 kcal/mol)

reaction, reaction energy, barrier (kcal/mol)
C=C=C(C#CN)CCCl >> CC1=C(CCCl)C1=C=N  +13.2  51.0
C=C=C(C#CN)CCCl >> C=C=C(C#CN)C=C.Cl  +16.4  63.6
C=C=C(C#CN)CCCl >> NC#CC1=CCC(Cl)C1  -31.6  105.6
C=COCC#N.CSC1=NC1C >> C=COC=C=N[C@@]1(SC)N[C@@H]1C  +6.2  38.3
C=COCC#N.CSC1=NC1C >> C=COCC(=N)N1C(C)=C1SC  +20.9  44.7
C=COCC#N.CSC1=NC1C >> CSC1=C(C)N1CCOCC#N  +15.3  47.6
C=COCC#N.CSC1=NC1C >> C=COC/C=N/C1(SC)N=C1C  -4.2  52.4